Computed reactions, easiest found (gas phase, no zero-point energy; relative to separate molecules; ±0.03 eV)

**CO[C]C1=NS1.NC#CS**

| product | reaction energy (eV) | barrier (eV) | kind |
|---|---|---|---|
| CO/C(C1=NS1)=C(\S)[C]N | -2.57 | -0.21 | addition |
| COC(SC#CN)C1=NS1 | -2.74 | -0.04 | addition |

**C=C=C/C=C/C.C[Si]1(C)CCC1**

| product | reaction energy (eV) | barrier (eV) | kind |
|---|---|---|---|
| C=C(/C=C\CC)C1CC[Si]1(C)C | -1.48 | 2.31 | addition |
| C=C=C[C@H](CC)[C@H]1CC[Si]1(C)C | -0.81 | 4.18 | addition |